Lowest calculated barriers found (gas phase, electronic energies; reactants and products apart; closed-shell steps only; from a machine-learned potential)

reaction, reaction energy, barrier (kcal/mol)
C=C(OC)C(C)(CC)OCBr -> CCC(=O)C(C)(CC)OCBr | -21.8 ± 0.8 | 76.5 ± 2.1
C=C(OC)C(C)(CC)OCBr -> C#CC(C)(CC)OCBr.CO | +36.2 ± 0.8 | 84.7 ± 0.8
C=C(OC)C(C)(CC)OCBr -> C=C(OC)C(Br)(CC)OCC | -4.3 ± 0.8 | 96.7 ± 0.8
C=C(OC)C(C)(CC)OCBr -> C=CC(C)(CC)OCBr.C=O | +14.4 ± 0.8 | 108.7 ± 0.8
OCCC(O)(F)CF -> F.O=C(CF)CCO | +9.5 ± 0.6 | 46.7 ± 0.6
OCCC(O)(F)CF -> F.OCC/C(O)=C\F | +21.5 ± 0.6 | 63.0 ± 0.6
OCCC(O)(F)CF -> C=CC(O)(F)CF.O | +14.7 ± 0.6 | 69.5 ± 0.6
OCCC(O)(F)CF -> F.OC1(F)CCOC1 | +5.9 ± 0.6 | 70.9 ± 0.6
OCCC(O)(F)CF -> F.O=C(F)CCCO | -7.1 ± 0.6 | 76.3 ± 0.6
OCCC(O)(F)CF -> O.OCC/C(F)=C\F | +27.2 ± 0.6 | 86.3 ± 0.6
OCCC(O)(F)CF -> O.OCC/C(F)=C/F | +26.4 ± 0.6 | 86.6 ± 0.6
OCCC(O)(F)CF -> CCO.O=C(F)CF | +11.2 ± 0.6 | 89.7 ± 0.6
OCCC(O)(F)CF -> C=O.CC(O)(F)CF | +18.1 ± 0.6 | 93.3 ± 0.6
C#CCCOC(=O)OCN -> C#CCCOC(=O)O.C=N | +19.4 ± 0.7 | 27.2 ± 0.7
C#CCCOC(=O)OCN -> C#CC=C.NCOC(=O)O | +13.3 ± 0.7 | 50.0 ± 0.7
C#CCCOC(=O)OCN -> C=C=CC(=O)OCN.C=O | +24.4 ± 0.7 | 69.7 ± 0.7
C#CCCOC(=O)OCN -> NCOC1OC=C=CCO1 | +44.0 ± 0.7 | 86.7 ± 0.7
C[C@@H]1N[C@H](Cl)CS1 -> CC1N=CCS1.Cl | +10.4 ± 0.5 | 20.7 ± 0.5
C[C@@H]1N[C@H](Cl)CS1 -> CC1NC=CS1.Cl | +17.8 ± 0.5 | 28.4 ± 0.5
C[C@@H]1N[C@H](Cl)CS1 -> C/C=N/C(Cl)CS | +11.7 ± 0.5 | 46.8 ± 0.5
C[C@@H]1N[C@H](Cl)CS1 -> C=CNC(Cl)CS | +14.6 ± 0.5 | 56.2 ± 0.5
C[C@@H]1N[C@H](Cl)CS1 -> C[C@@H]1[NH2+][C@H](Cl)[CH-]S1 | +68.0 ± 0.6 | 76.4 ± 0.5
CCOC(=O)OCc1ccc(Cl)cc1 -> C=C.O=C(O)OCc1ccc(Cl)cc1 | +18.2 ± 1.0 | 52.3 ± 1.0
CCOC(=O)OCc1ccc(Cl)cc1 -> C=C1C=CC(Cl)=CC1OC(=O)OCC | +29.9 ± 1.0 | 56.8 ± 1.0
N#COC(N)=O -> N#CO.N=C=O | +14.9 ± 0.4 | 38.6 ± 0.4
N#COC(N)=O -> N#CN.O=C=O | -16.4 ± 0.4 | 52.1 ± 0.4
N#COC(N)=O -> N#COC(=N)O | +18.3 ± 0.4 | 57.2 ± 0.4
O=C(OCCO)OCCO -> OCCOC1(O)OCCO1 | +11.0 ± 0.4 | 48.1 ± 0.4
O=C(OCCO)OCCO -> C=CO.O=C(O)OCCO | +11.6 ± 0.4 | 54.3 ± 0.4
O=C(OCCO)OCCO -> O=CCOC(=O)OCCO.[H][H] | +27.9 ± 0.4 | 98.1 ± 0.4
O=C(OCCO)OCCO -> O=CCO.O[C]OCCO | +63.1 ± 0.4 | 107.1 ± 0.4
O=C(OCCO)OCCO -> CC(O)OC(=O)OCCO | -11.4 ± 0.4 | 107.5 ± 0.4
NCOC(=O)OCC(N)=O -> C=N.NC(=O)COC(=O)O | +19.6 ± 0.7 | 24.8 ± 0.7
NCOC(=O)OCC(N)=O -> N=C(O)COC(=O)OCN | +16.6 ± 0.7 | 51.8 ± 0.7
NCOC(=O)OCC(N)=O -> NCO.O=C1COC(=O)N1 | +11.2 ± 0.7 | 66.5 ± 0.7
NCOC(=O)OCC(N)=O -> NCOC(=O)O/C=C(\N)O | +27.2 ± 0.7 | 70.3 ± 0.7
NCOC(=O)OCC(N)=O -> NCOC(=O)NC(=O)CO | +6.5 ± 0.7 | 71.2 ± 0.7
NCOC(=O)OCC(N)=O -> COC(=O)OCN.N=C=O | +16.0 ± 0.7 | 104.3 ± 0.7
O=C(OCCl)OCC1CC1 -> C=O.O=C(Cl)OCC1CC1 | +24.1 ± 0.7 | 56.7 ± 0.7
O=C(OCCl)OCC1CC1 -> C=C1CC1.O=C(O)OCCl | +26.8 ± 0.7 | 59.7 ± 0.7
O=C(OCCl)OCC1CC1 -> C=CCCOC(=O)OCCl | -5.3 ± 0.7 | 71.9 ± 2.1
O=C(OCCl)OCC1CC1 -> O[C@@]1(OCCl)OC[C@@H]2C[C@@H]21 | +8.9 ± 0.7 | 88.2 ± 0.7
CC1(C)C[C@@](C)(Cl)[C@H]1Cl -> C=C1CC(C)(C)C1Cl.Cl | +20.7 ± 0.6 | 58.3 ± 0.7
CN(S)C(=O)Br.SC1=NCCC1 -> CN(S)[C@@](O)(Br)[C@@H]1CCC(S)=N1 | -8.4 ± 0.8 | 79.5 ± 0.8
O=C(OCCc1ccccc1)OCC1CC1 -> C=Cc1ccccc1.O=C(O)OCC1CC1 | +13.7 ± 0.6 | 50.8 ± 0.6